Calculated reaction energies (electronic energies, gas phase; products apart; from a machine-learned potential, ±0.6 kcal/mol)

Start: CC1=C(F)C12CBO2
→ B=O.C=C1C(C)=C1F: energy change 9.5 kcal/mol  (retro-[2+2] cycloaddition)
→ C=C1OBC(C)=C1F: energy change -58.0 kcal/mol
→ C=C1OBC(F)=C1C: energy change -57.6 kcal/mol
→ C=[BH-]/[O+]=C1C(C)=C\1F: energy change 39.2 kcal/mol  (ring opening)

---

Start: N#C[C@@H]1CC[C@@H]1O
→ N=C=CCCC=O: energy change 14.8 kcal/mol
→ CCC(C#N)C=O: energy change -9.4 kcal/mol

---

Start: CS(=O)COP(=O)(O)OP(=O)(O)O
→ [CH2-][S+]1COP(O)(O)(OP(=O)(O)O)O1: energy change 26.9 kcal/mol

---

Start: O=CC1(S)N=CCCN1
→ O=CC1([S-])N=CCC[NH2+]1: energy change 14.0 kcal/mol  ([1,3] hydrogen shift)
→ O=CC1([S-])NCCC=[NH+]1: energy change 15.1 kcal/mol  ([1,3] hydrogen shift)
→ O=CC1=NC=CCN1.S: energy change 7.2 kcal/mol  (loss of hydrogen sulfide)
→ O[C@@H]1S[C@@]12N=CCCN2: energy change 4.3 kcal/mol
→ O=CC1=NCCC=N1.S: energy change 15.1 kcal/mol  (loss of hydrogen sulfide)
→ O[C@@H]1N2C=CCN[C@]12S: energy change 23.5 kcal/mol
→ S=C1N=CCCN1.[C-]#[O+].[H][H]: energy change 20.2 kcal/mol
→ C=O.S=C1N=CCCN1: energy change 15.0 kcal/mol  (loss of formaldehyde)